Calculated reaction energies (gas phase, electronic energies; relative to separate molecules; products in contact; from a machine-learned potential, ±9 kJ/mol)

reaction, reaction energy (kJ/mol)
CCSCO.CN=S>>CCSCOSNC  -111
CCSCO.CN=S>>C/N=[S+]\CO.CC[S-]  +117